Cl[SiH2]c1ccc(Cl)cc1 with 8 partners: lowest calculated barriers found (electronic energies, gas phase; reactants and products apart; ±3 kJ/mol)

| partner | products | barrier (kJ/mol) | reaction energy (kJ/mol) |
|---|---|---|---|
| vinyl alcohol | O[C@@H]1C[C@@H]2C=C(Cl)[C@H]1C=C2[SiH2]Cl | 150 | -4 |
| methanethiol | CS[SiH](Cl)c1ccc(Cl)cc1.[H][H] | 199 | -57 |
| hydrogen fluoride | Cl.F[SiH2]c1ccc(Cl)cc1 | 111 | -34 |
| phosphaethene | Cl[SiH2]C1=C[C@@H]2CP[C@H]1C=C2Cl | 71 | -44 |
| ethanol | CCO[SiH](Cl)c1ccc(Cl)cc1.[H][H] | 122 | -99 |
| methylamine | CN[SiH](Cl)c1ccc(Cl)cc1.[H][H] | 147 | -60 |
| water | Cl.O[SiH2]c1ccc(Cl)cc1 | 85 | 8 |
| borane | BC1C=C([SiH2]Cl)CC=C1Cl | 148 | -7 |